Calculated reactions (gas phase, electronic energies; reactants and products apart; machine-learned potential, ±0.7 kcal/mol)

reactant: C(/N=[CH2:3])=[C:4]1\CO1.CN(S)O[CH:1]=[S:2]
product: CN(S)O[C@@H:1]1[S:2][CH2:3]N=C[C@:4]12CO2
bonds: formed C1–C4, S2–C3
barrier: 13.4 kcal/mol
reaction energy: -44.2 kcal/mol

reactant: C(/N=[CH2:3])=[C:4]1\CO1.CN(S)O[CH:1]=[S:2]
product: CN(S)O[C@@H:1]1[S:2][C@:4]2(C=N[CH2:3]1)CO2
bonds: formed C1–C3, S2–C4
barrier: 15.5 kcal/mol
reaction energy: -40.6 kcal/mol

reactant: C(/N=[CH2:3])=[C:4]1\CO1.CN(S)O[CH:1]=[S:2]
product: CN(S)O[C@@H:1]1[S:2][C@@:4]2(C=N[CH2:3]1)CO2
bonds: formed C1–C3, S2–C4
barrier: 18.2 kcal/mol
reaction energy: -41.6 kcal/mol

---

reactant: C/C=[C:2](/C(N)=[CH:1]/C)[CH:3](C)[OH:4]
product: CC=[C:2]=C(N)[CH2:1]C.C[CH:3]=[O:4]
bonds: broken C2–C3, O4–H5; formed C1–H5
barrier: 43.8 kcal/mol
reaction energy: +28.7 kcal/mol

reactant: CC(O)C(=C\[CH3:2])/C(N)=[CH:1]/C
product: CC(O)/C(C=[CH2:2])=C(\N)[CH2:1]C
bonds: broken C2–H3; formed C1–H3
barrier: 69.1 kcal/mol
reaction energy: -2.5 kcal/mol

reactant: C/C=C(N)/C(=C/C)[CH:1]([CH3:2])[OH:3]
product: C/C=C(N)/C(=C/C)[CH:1]=[O:3].[CH4:2]
bonds: broken C1–C2, O3–H4; formed C2–H4
barrier: 86.9 kcal/mol
reaction energy: +9.2 kcal/mol

---

reactant: NC(=S)/C(=N/[CH2:2][OH:3])[OH:1]
product: NC(=S)C(N=[CH2:2])=[O:1].[OH2:3]
bonds: broken O1–H4, C2–O3; formed O3–H4
barrier: 22.1 kcal/mol
reaction energy: +9.8 kcal/mol

reactant: N[C:1](/C([OH:3])=[N:4]/CO)=[S:2]
product: N[C:1]1([SH:2])C(=[O:3])[N:4]1CO
bonds: broken O3–H5; formed C1–N4, S2–H5
barrier: 41.1 kcal/mol
reaction energy: +35.5 kcal/mol

reactant: NC(=S)/C(O)=[N:1]/[CH2:2][OH:3]
product: NC(=S)C(O)=[NH:1].[CH2:2]=[O:3]
bonds: broken N1–C2, O3–H4; formed N1–H4
barrier: 52.8 kcal/mol
reaction energy: +13.3 kcal/mol

---

reactant: C[NH:1][C@:2]12C[C@H]1[C@@H:3]2C=[O:4]
product: C/[N:1]=[C:2]1\CC1/[CH:3]=C\[OH:4]
bonds: broken N1–H5, C2–C3; formed O4–H5
barrier: 15.4 kcal/mol
reaction energy: -7.7 kcal/mol

reactant: CN[C@:1]12[CH2:2][C@H:3]1[C@@H:4]2C=O
product: CN/[C:1]([CH:3]=[CH2:2])=[CH:4]\C=O
bonds: broken C1–C2, C3–C4
barrier: 36.9 kcal/mol
reaction energy: -36.1 kcal/mol